Lowest calculated barriers found (gas phase, electronic energies; reactants and products apart; closed-shell steps only)

Reactant: C1OCPO1.C=CC1NC1=C
Product: C=C[C@H]1N[C@@H]1CP1COCO1
Reaction energy: -38.4 ± 0.8 kcal/mol
Barrier: 29.7 ± 0.8 kcal/mol

Reactant: C1OCPO1.C=CC1NC1=C
Product: C=CC1NPOCOCC1=C
Reaction energy: -54.7 ± 0.8 kcal/mol
Barrier: 75.3 ± 0.8 kcal/mol

Reactant: CP1N=CCO1.NC1=CCOC1
Product: CP1N[C@H]([C@@H]2COCC2=N)CO1
Reaction energy: -23.2 ± 0.8 kcal/mol
Barrier: 15.6 ± 0.8 kcal/mol

Reactant: CP1N=CCO1.NC1=CCOC1
Product: CP1N[C@H]([C@H]2COCC2=N)CO1
Reaction energy: -23.0 ± 0.8 kcal/mol
Barrier: 33.0 ± 0.9 kcal/mol

Reactant: COC(F)(Cl)CO
Product: CO/C(F)=C/O.Cl
Reaction energy: +25.9 ± 0.5 kcal/mol
Barrier: 43.8 ± 0.5 kcal/mol

Reactant: COC(F)(Cl)CO
Product: CO/C(Cl)=C/O.F
Reaction energy: +20.3 ± 0.5 kcal/mol
Barrier: 60.5 ± 0.5 kcal/mol

Reactant: COC(F)(Cl)CO
Product: CO/C(Cl)=C\O.F
Reaction energy: +20.5 ± 0.5 kcal/mol
Barrier: 60.6 ± 0.5 kcal/mol

Reactant: COC(F)(Cl)CO
Product: COC(O)(F)CCl
Reaction energy: -10.1 ± 0.5 kcal/mol
Barrier: 60.9 ± 0.5 kcal/mol

Reactant: COC(F)(Cl)CO
Product: CCl.O=C(F)CO
Reaction energy: -3.3 ± 0.5 kcal/mol
Barrier: 67.4 ± 0.5 kcal/mol

Reactant: COC(F)(Cl)CO
Product: CF.O=C(Cl)CO
Reaction energy: +6.6 ± 0.5 kcal/mol
Barrier: 74.8 ± 0.5 kcal/mol

Reactant: FCCC=C=C=CP
Product: FCCCC#CC=P
Reaction energy: -11.5 ± 0.6 kcal/mol
Barrier: 48.0 ± 0.6 kcal/mol

Reactant: FCCC=C=C=CP
Product: FCCC=C=CC=P
Reaction energy: -11.1 ± 0.6 kcal/mol
Barrier: 49.1 ± 0.6 kcal/mol

Reactant: FCCC=C=C=CP
Product: FCC/C=C/C1=[PH]=C1
Reaction energy: -9.8 ± 0.6 kcal/mol
Barrier: 52.9 ± 2.1 kcal/mol

Reactant: FCCC=C=C=CP
Product: C#C/C=C/P.C=CF
Reaction energy: +18.6 ± 0.6 kcal/mol
Barrier: 54.8 ± 0.6 kcal/mol

Reactant: FCCC=C=C=CP
Product: FC/C=C/C#CCP
Reaction energy: -8.4 ± 0.6 kcal/mol
Barrier: 64.4 ± 0.6 kcal/mol

Reactant: FCCC=C=C=CP
Product: FC/C=C\C#CCP
Reaction energy: -8.7 ± 0.6 kcal/mol
Barrier: 65.2 ± 0.6 kcal/mol

Reactant: N[C@H]1CC2=CC[C@@H]2O1
Product: C=CC1=COC(N)C1
Reaction energy: -27.3 ± 0.6 kcal/mol
Barrier: 26.2 ± 0.6 kcal/mol

Reactant: N[C@H]1CC2=CC[C@@H]2O1
Product: N=CCC1=CCC1O
Reaction energy: -6.7 ± 0.6 kcal/mol
Barrier: 49.5 ± 0.6 kcal/mol

Reactant: N[C@H]1CC2=CC[C@@H]2O1
Product: NC(=O)CC1=CCC1
Reaction energy: -31.4 ± 0.6 kcal/mol
Barrier: 59.2 ± 0.6 kcal/mol

Reactant: N[C@H]1CC2=CC[C@@H]2O1
Product: C1=CC2=CCC2O1.N
Reaction energy: +20.7 ± 0.6 kcal/mol
Barrier: 65.8 ± 0.6 kcal/mol

Reactant: C#CC(S)(/N=C1\CN1C)OC
Product: C#CC([S-])(NC1=[N+](C)C1)OC
Reaction energy: +16.3 ± 0.8 kcal/mol
Barrier: 30.8 ± 0.8 kcal/mol

Reactant: C#CC(S)(/N=C1\CN1C)OC
Product: C#CC(=S)/N=C1\CN1C.CO
Reaction energy: +6.2 ± 0.8 kcal/mol
Barrier: 36.9 ± 0.8 kcal/mol

Reactant: C#CC(S)(/N=C1\CN1C)OC
Product: C#C/C(S)=N/C1CN1C.C=O
Reaction energy: -0.4 ± 0.8 kcal/mol
Barrier: 42.5 ± 0.8 kcal/mol

Reactant: C#CC(S)(/N=C1\CN1C)OC
Product: C=C1SC1(/N=C1\CN1C)OC
Reaction energy: -17.1 ± 0.8 kcal/mol
Barrier: 62.9 ± 0.8 kcal/mol

Reactant: C#CC(S)(/N=C1\CN1C)OC
Product: C#C.COC(=S)/N=C1\CN1C
Reaction energy: +1.0 ± 0.8 kcal/mol
Barrier: 70.1 ± 0.8 kcal/mol

Reactant: C/C(F)=C1\OCSC1(C)N
Product: C=C(F)C1=C(C)SCO1.N
Reaction energy: +12.1 ± 0.7 kcal/mol
Barrier: 70.0 ± 0.7 kcal/mol

Reactant: C/C(F)=C1\OCSC1(C)N
Product: C=S.CC(=N)C(=O)C(C)F
Reaction energy: +18.6 ± 0.8 kcal/mol
Barrier: 71.9 ± 0.7 kcal/mol

Reactant: C/C(F)=C1\OCSC1(C)N
Product: C=C1SCO/C1=C(\C)F.N
Reaction energy: +14.3 ± 0.7 kcal/mol
Barrier: 74.0 ± 0.7 kcal/mol

Reactant: C/C(F)=C1\OCSC1(C)N
Product: C=C=C1OCSC1(C)N.F
Reaction energy: +27.8 ± 0.7 kcal/mol
Barrier: 78.5 ± 0.7 kcal/mol

Reactant: C/C(F)=C1\OCSC1(C)N
Product: C/C(F)=C1\OCSCC1N
Reaction energy: -0.4 ± 0.7 kcal/mol
Barrier: 79.4 ± 0.7 kcal/mol

Reactant: N[C@]1(N=C=O)CCC[C@H]1F
Product: N#CO.N=C1CCCC1F
Reaction energy: +41.6 ± 0.7 kcal/mol
Barrier: 34.8 ± 0.7 kcal/mol

Reactant: N[C@]1(N=C=O)CCC[C@H]1F
Product: N=C1CCCC1F.N=C=O
Reaction energy: +17.0 ± 0.7 kcal/mol
Barrier: 39.0 ± 0.7 kcal/mol

Reactant: N[C@]1(N=C=O)CCC[C@H]1F
Product: NC1=NC(=O)C(F)CCC1
Reaction energy: +1.2 ± 0.7 kcal/mol
Barrier: 69.2 ± 0.7 kcal/mol

Reactant: N[C@]1(N=C=O)CCC[C@H]1F
Product: C=CCC(F)/C(N)=N\C=O
Reaction energy: +22.8 ± 0.7 kcal/mol
Barrier: 78.9 ± 0.7 kcal/mol

Reactant: N[C@]1(N=C=O)CCC[C@H]1F
Product: N[C@@]12CC[C@@H](C(O)=N1)[C@H]2F
Reaction energy: +8.3 ± 0.7 kcal/mol
Barrier: 86.0 ± 0.7 kcal/mol

Reactant: N[C@]1(N=C=O)CCC[C@H]1F
Product: O=C1NC2(CCCC2F)N1
Reaction energy: +7.9 ± 0.7 kcal/mol
Barrier: 89.3 ± 0.7 kcal/mol

Reactant: CC(O)=C=C(C)CCl
Product: CC(=O)/C=C(/C)CCl
Reaction energy: -24.2 ± 0.6 kcal/mol
Barrier: 46.3 ± 0.6 kcal/mol

Reactant: CC(O)=C=C(C)CCl
Product: CC#CC(C)=O.CCl
Reaction energy: +13.0 ± 0.6 kcal/mol
Barrier: 77.7 ± 0.6 kcal/mol

Reactant: CC(O)=C=C(C)CCl
Product: C.CC(=O)C#CCCl
Reaction energy: +14.5 ± 0.6 kcal/mol
Barrier: 81.7 ± 0.6 kcal/mol

Reactant: CC(O)=C=C(C)CCl
Product: C=C=C=C(C)CCl.O
Reaction energy: +23.7 ± 0.6 kcal/mol
Barrier: 82.7 ± 0.7 kcal/mol

Reactant: CC(O)=C=C(C)CCl
Product: C.CC(=C=C=O)CCl
Reaction energy: +14.9 ± 0.6 kcal/mol
Barrier: 93.6 ± 0.6 kcal/mol

Reactant: O=C1CC1C(F)=C(Cl)Cl
Product: C=CC(F)=C(Cl)Cl.[C-]#[O+]
Reaction energy: -22.3 ± 0.6 kcal/mol
Barrier: 27.6 ± 0.6 kcal/mol

Reactant: O=C1CC1C(F)=C(Cl)Cl
Product: O=C(F)CC=C=C(Cl)Cl
Reaction energy: -25.2 ± 0.6 kcal/mol
Barrier: 44.8 ± 0.6 kcal/mol

Reactant: F[C@H]1SC[C@@]12CO2
Product: O=C1CSC(F)C1
Reaction energy: -41.4 ± 0.5 kcal/mol
Barrier: 62.0 ± 2.1 kcal/mol

Reactant: F[C@H]1SC[C@@]12CO2
Product: O=C[C@@H]1CS[C@@H]1F
Reaction energy: -19.4 ± 0.5 kcal/mol
Barrier: 63.3 ± 2.1 kcal/mol

Reactant: F[C@H]1SC[C@@]12CO2
Product: OCC1=CSC1F
Reaction energy: -4.8 ± 0.5 kcal/mol
Barrier: 73.1 ± 0.5 kcal/mol

Reactant: F[C@H]1SC[C@@]12CO2
Product: FCC1(C=S)CO1
Reaction energy: +3.2 ± 0.5 kcal/mol
Barrier: 74.6 ± 0.5 kcal/mol

Reactant: F[C@H]1SC[C@@]12CO2
Product: OCC1=C(F)SC1
Reaction energy: -7.2 ± 0.5 kcal/mol
Barrier: 76.7 ± 0.5 kcal/mol

Reactant: CCO[C@]1(C)O[C@@H](C)N[C@@H]1C
Product: C/C=N/[C@H](C)[C@@](C)(O)OCC
Reaction energy: +7.7 ± 0.8 kcal/mol
Barrier: 56.9 ± 0.8 kcal/mol